Calculated relative energies of isomers, kcal/mol (gas phase, electronic energies; best shapes found; ±0.5 kcal/mol)

isomer,energy
C=CC(C)NC=S,0.0
C=CC(N)CC=S,14.8
C=C[C@@H]1C[C@H](S)N1,21.1

---

isomer,energy
CCC1(C)C=CC=C1OC,0.0
CCC1C=CC(C)=C1OC,2.9
CCC1(OC)C=CC=C1C,3.9
CCC1=C(C)C=CC1OC,4.8
CCC1=CC=CC1(C)OC,4.9

---

isomer,energy
O=C1NC(Cl)CO1,0.0
O=C1NCC(Cl)O1,1.6
O=CNCC(=O)Cl,6.4
OC1=NCC(Cl)O1,16.1

---

isomer,energy
CN1CSC[C@@H]2C(=O)C[C@H]21,0.0
C=C1C(=O)CC1N(C)CS,12.5
C=C1C(O)=CC1N(C)CS,25.1
C=C1C(=O)CC1[NH+](C)C[S-],32.7
CC1=C([O-])CC1/[N+](C)=C\S,38.9